Computed reactant, transition state and product (gas phase, electronic energies; ±2 kJ/mol)

CC1=CC=NCN1 → C=N/C=C\C(C)=N (ring opening)

Reactant (Å):
C 0.88 -0.13 1.87
C 0.21 -0.14 0.53
C -0.76 -1.02 0.16
C -1.62 -0.60 -0.93
N -1.31 0.30 -1.80
C 0.10 0.67 -1.72
N 0.57 0.83 -0.35
H 0.72 0.83 2.36
H 0.48 -0.91 2.51
H 1.96 -0.27 1.76
H -1.05 -1.83 0.81
H -2.63 -0.99 -0.96
H 0.26 1.61 -2.25
H 0.69 -0.12 -2.19
H 0.79 1.74 -0.00

Transition state (Å), 118 kJ/mol above it:
C 0.75 -0.04 1.96
C 0.40 -0.09 0.50
C -0.71 -0.93 0.13
C -1.61 -0.56 -0.84
N -1.38 0.47 -1.69
C -0.15 0.59 -2.10
N 0.99 0.68 -0.36
H 0.08 0.65 2.48
H 0.62 -1.02 2.41
H 1.77 0.28 2.11
H -1.03 -1.67 0.86
H -2.60 -0.99 -0.85
H 0.15 1.51 -2.59
H 0.45 -0.29 -2.31
H 1.57 1.39 0.08

Product (Å), at +89 kJ/mol:
C 0.69 -0.03 2.12
C 0.51 -0.09 0.63
C -0.70 -0.79 0.19
C -1.52 -0.47 -0.83
N -1.41 0.61 -1.69
C -0.41 0.68 -2.48
N 1.34 0.41 -0.21
H -0.14 0.50 2.58
H 0.70 -1.04 2.54
H 1.63 0.46 2.39
H -1.05 -1.58 0.85
H -2.45 -1.02 -0.93
H -0.32 1.56 -3.12
H 0.34 -0.09 -2.55
H 2.09 0.88 0.29

Bond lengths, start to saddle to product (Å; atoms in order): C6–N7 1.45, 2.08, 2.88


N#CCc1cc[nH]n1 → N#CCc1ccn[nH]1 ([1,5] hydrogen shift)

Reactant (Å):
C 0.81 0.06 -0.70
C 1.04 1.38 -1.01
N 0.13 2.10 -0.32
N -0.69 1.34 0.43
C -0.28 0.09 0.19
C -0.99 -1.05 0.86
C -0.24 -2.30 0.73
N 0.36 -3.28 0.61
H 1.34 -0.80 -1.06
H 1.76 1.85 -1.64
H 0.01 3.09 -0.30
H -1.14 -0.83 1.91
H -1.98 -1.19 0.41

Transition state (Å), 215 kJ/mol above it:
C 0.72 0.08 -0.84
C 0.89 1.38 -1.28
N -0.01 2.21 -0.73
N -0.79 1.39 0.20
C -0.28 0.14 0.11
C -0.86 -0.94 0.97
C -0.09 -2.18 0.88
N 0.53 -3.15 0.78
H 1.26 -0.80 -1.16
H 1.60 1.77 -1.99
H -0.05 2.33 0.50
H -0.90 -0.62 2.01
H -1.89 -1.14 0.67

Product (Å), at +12 kJ/mol:
C 0.71 0.05 -0.97
C 0.81 1.35 -1.50
N 0.07 2.22 -0.81
N -0.50 1.47 0.16
C -0.14 0.17 0.10
C -0.68 -0.84 1.07
C 0.07 -2.09 1.00
N 0.66 -3.09 0.95
H 1.20 -0.85 -1.31
H 1.38 1.70 -2.34
H -1.11 1.92 0.82
H -0.62 -0.46 2.09
H -1.73 -1.06 0.86

Changing bonds at start, saddle and product (Å; atoms numbered as listed): N3–H11 1.00, 1.24, 2.03; N4–H11 2.03, 1.24, 1.00


CC(C(N)=O)N(C)C → CC(C(=N)O)N(C)C ([1,3] hydrogen shift)

Reactant (Å):
C -0.17 0.81 1.68
C 0.27 0.76 0.23
C 1.79 0.55 0.15
N 2.22 0.03 -1.02
O 2.54 0.89 1.05
N -0.42 -0.21 -0.63
C -0.47 -1.54 -0.05
C -1.75 0.24 -0.99
H -1.25 0.97 1.75
H 0.33 1.63 2.19
H 0.08 -0.11 2.21
H 0.10 1.74 -0.22
H 3.20 -0.13 -1.15
H 1.53 -0.29 -1.68
H 0.53 -1.85 0.27
H -1.14 -1.61 0.81
H -0.81 -2.25 -0.81
H -2.43 0.31 -0.13
H -2.19 -0.47 -1.69
H -1.70 1.21 -1.47

Transition state (Å), 198 kJ/mol above it:
C -0.09 0.75 1.65
C 0.26 0.73 0.16
C 1.73 0.48 -0.04
N 2.32 -0.15 -1.01
O 2.63 0.92 0.77
N -0.51 -0.19 -0.68
C -0.57 -1.54 -0.14
C -1.85 0.31 -0.94
H -1.15 0.94 1.79
H 0.48 1.53 2.15
H 0.16 -0.19 2.13
H 0.09 1.73 -0.24
H 3.28 0.30 -0.21
H 1.83 -0.55 -1.79
H 0.44 -1.89 0.09
H -1.18 -1.62 0.76
H -0.99 -2.20 -0.90
H -2.48 0.36 -0.04
H -2.34 -0.36 -1.65
H -1.79 1.30 -1.38

Product (Å), at +54 kJ/mol:
C -0.02 0.65 1.62
C 0.30 0.68 0.12
C 1.77 0.41 -0.14
N 2.28 -0.24 -1.10
O 2.56 1.00 0.78
N -0.51 -0.20 -0.72
C -0.62 -1.56 -0.19
C -1.82 0.35 -0.98
H -1.09 0.78 1.77
H 0.50 1.45 2.13
H 0.28 -0.29 2.07
H 0.12 1.69 -0.24
H 3.47 0.82 0.49
H 1.52 -0.58 -1.69
H 0.37 -1.95 0.02
H -1.23 -1.62 0.72
H -1.08 -2.19 -0.95
H -2.45 0.43 -0.09
H -2.34 -0.30 -1.69
H -1.73 1.34 -1.43

Bond lengths, start to saddle to product (Å; atoms in order): N4–H13 1.00, 1.32, 2.25; O5–H13 2.52, 1.32, 0.96